Calculated barriers (gas phase, electronic energies; relative to separate molecules; closed-shell steps only; machine-learned potential)

product, barrier (kcal/mol)

**N#Cc1ccc(CC=O)cc1**
N#Cc1ccc(/C=C/O)cc1	64.5 ± 0.8  ([1,3] hydrogen shift)
N#CC1=C[C@H]2[C@H](C=O)[C@H]2C=C1	72.7 ± 2.2
N#CC1=CC/C(=C\C=O)C=C1	90.3 ± 0.8  (hydrogen shift)

**NC/C=C/CC(F)F**
[NH3+]C/[C-]=C/CC(F)F	70.6 ± 0.6  ([1,3] hydrogen shift)
N[C@H]1C[C@@H]1CC(F)F	73.0 ± 2.1
C=C/C=C/C(F)F.N	76.3 ± 0.6  (loss of ammonia)
FC(F)CCC1CN1	77.5 ± 0.6

**C#[N+][O-].COc1ccc(CC=O)cc1**
COc1ccc(CC2OC=NO2)cc1	14.0 ± 1.0  ([3+2] cycloaddition)

**C#CCC(C)=O.NN**
C#C/C=C(\C)O.NN	24.0 ± 0.6  (hydrogen shift, carried by another molecule)
C.C#CCC(=O)NN	61.1 ± 0.6

**CC(=O)CN(C)CO**
CN1COC(C)(O)C1	37.8 ± 0.6
C=O.CNCC(C)=O	39.2 ± 0.6  (loss of formaldehyde)
C/C(O)=C/N(C)CO	72.1 ± 0.6  ([1,3] hydrogen shift)
C.CN1COC(=O)C1	74.4 ± 0.6  (loss of methane)
C.CN(C=C=O)CO	82.8 ± 0.6  (loss of methane)
CN1C[C@](C)(O)[C@@H]1O	86.8 ± 0.6

**FC1C=C(Br)CCC1**
BrC1=CC=CCC1.F	58.1 ± 0.6  (loss of hydrogen fluoride)
BrC1=CCCC=C1.F	60.2 ± 0.6  (loss of hydrogen fluoride)
FC1(Br)C=CCCC1	65.2 ± 0.6  ([1,3] shift of a group)
BrC1=C=CCCC1.F	82.3 ± 0.6  (loss of hydrogen fluoride)
Br.FC1C=C=CCC1	85.2 ± 2.1  (loss of hydrogen bromide)
F[C@H]1C[C@@H]2C[C@H](Br)[C@@H]21	91.3 ± 2.1
FCC1C=C(Br)CC1	92.5 ± 0.6